[1,3] shift of a group, calculated barrier (gas phase, electronic energies; closed-shell steps only; machine-learned potential)

(barrier; kJ/mol)
C/C=C(\CN(C)OC)OC>>CON(C)CC(=O)C(C)C  308 ± 3
FC(F)(F)C1=C[C@H]2C=CC[C@@H]1C2>>FC(F)(F)[C@@]12C=CC=CC[C@@H]1C2  274 ± 9
CCC1=C(S)SCC1>>CCC1(C(=S)S)CC1  263 ± 9
CC/C(=N\O)OCN>>CCC(=O)N(O)CN  177 ± 2
COC1=C(C)C1(Cl)Br>>COC1(Cl)C(C)=C1Br  96 ± 2
CC1=C=C(C)OCCC1>>CC(=O)C1=C(C)CCC1  242 ± 2
N[C@H]1C2=C=CCC[C@H]21>>N/C=C1\C2=CCCC21  66 ± 2
C#COC(Br)C(C)(C)C>>CC(C)(C)C(Br)C=C=O  225 ± 9
C=C=C1OC(=S)C1(O)CC>>C=C1C(=O)C(O)(CC)C1=S  198 ± 3
C=CSCN(P)S>>PN(S)CCC=S  210 ± 2